Lowest calculated barriers found (electronic energies, gas phase; reactants and products apart; from a machine-learned potential)

# CC(=O)NCS.CCO
  CCOC(C)(O)NCS   activation energy 162 ± 3 kJ/mol   reaction energy +20 ± 3 kJ/mol
  CCOC(C)=O.NCS   activation energy 172 ± 3 kJ/mol   reaction energy +1 ± 3 kJ/mol
  CCOCNC(C)=O.S   activation energy 197 ± 3 kJ/mol   reaction energy +7 ± 3 kJ/mol
  C[C@@H](O)[C@@](C)(O)NCS   activation energy 325 ± 3 kJ/mol   reaction energy +2 ± 3 kJ/mol

---

# CC(CF)PN(N)Cl
  CC(CF)PN=N.Cl   activation energy 55 ± 2 kJ/mol   reaction energy -19 ± 2 kJ/mol
  CC(CF)P(Cl)NN   activation energy 70 ± 2 kJ/mol   reaction energy -209 ± 2 kJ/mol
  CC(CF)/P=N/N.Cl   activation energy 217 ± 2 kJ/mol   reaction energy -52 ± 2 kJ/mol
  C=C(C)PN(N)Cl.F   activation energy 274 ± 2 kJ/mol   reaction energy +42 ± 2 kJ/mol

---

# CBC.FC(F)(F)OCS
  C.CBSCOC(F)(F)F   activation energy 73 ± 3 kJ/mol   reaction energy -99 ± 3 kJ/mol
  CB(C)OC(F)(F)F.CS   activation energy 145 ± 3 kJ/mol   reaction energy -217 ± 3 kJ/mol
  CB(C)F.FC(F)OCS   activation energy 200 ± 3 kJ/mol   reaction energy -187 ± 3 kJ/mol

---

# FCS.S
  F.SCS   activation energy 214 ± 1 kJ/mol   reaction energy -34 ± 1 kJ/mol